Calculated barriers (gas phase, electronic energies; relative to separate molecules)

From O=C/C=C/Cl.O=[O+][O-]
* O=C[C@@H]1OOO[C@H]1Cl, Ea = 5.3 ± 0.7 kcal/mol

* * *

From O=C/C=C/c1cccs1.O=[O+][O-]
* O=C[C@@H]1OOO[C@H]1c1cccs1, Ea = 3.9 ± 0.8 kcal/mol
* O=C/C=C/C1=C[C@@H]2OOO[C@@H]2S1, Ea = 8.8 ± 0.8 kcal/mol
* C(=C\C1OOOO1)/c1cccs1, Ea = 22.9 ± 0.9 kcal/mol

* * *

From O=C/C=C\Cl.O=[O+][O-]
* O=C[C@@H]1OOO[C@@H]1Cl, Ea = 9.6 ± 0.9 kcal/mol
* O=C(/C=C\Cl)OOO, Ea = 19.3 ± 2.2 kcal/mol
* O=C/C=C(\Cl)OOO, Ea = 33.4 ± 2.2 kcal/mol

* * *

From N#C/C=C/C=O.O=COO
* N#CC(/C=C\O)OOC=O, Ea = 29.7 ± 0.7 kcal/mol
* N#C[C@@H](O)[C@@H](C=O)OC=O, Ea = 32.1 ± 0.7 kcal/mol
* N=C(/C=C/C=O)OOC=O, Ea = 47.9 ± 0.7 kcal/mol